Calculated reactions, lowest barriers found (electronic energies, gas phase; reactants and products apart; closed-shell steps only)

{"reactant": "C=C1COCC(F)O1", "reactions_kcal_mol": [{"product": "C=C1COC=CO1.F", "barrier": 61.1, "reaction_energy": 14.3, "error": 0.6, "type": "loss of hydrogen fluoride"}, {"product": "C=C(C)OC(F)C=O", "barrier": 63.5, "reaction_energy": 0.3, "error": 0.6}, {"product": "CC(=O)CO/C=C/F", "barrier": 68.0, "reaction_energy": 7.0, "error": 0.6}, {"product": "C#CCOCC(O)F", "barrier": 81.5, "reaction_energy": 25.2, "error": 0.6}, {"product": "C=C(O)CO/C=C\\F", "barrier": 86.3, "reaction_energy": 17.6, "error": 0.6}, {"product": "C=C=COCC(O)F", "barrier": 94.1, "reaction_energy": 23.6, "error": 0.6}, {"product": "C=C1COC(CF)O1", "barrier": 101.7, "reaction_energy": 1.3, "error": 0.6}]}
{"reactant": "CC12O[S+]1[C-]2CF.ClC#CN1CO1", "reactions_kcal_mol": [{"product": "C[C@]12OCN=C=C(Cl)[C@@]1(CF)SO2", "barrier": 12.5, "reaction_energy": -85.2, "error": 2.2}, {"product": "C=O.CC(=[O+]/[S-])/C(CF)=C(/Cl)C#N", "barrier": 18.0, "reaction_energy": -72.6, "error": 2.2}, {"product": "CC1(/C(=C/Cl)N2CO2)OS/C1=C/F", "barrier": 30.4, "reaction_energy": -45.9, "error": 0.9}]}
{"reactant": "C=C(N)C(=O)F.NC(Br)O[SiH3]", "reactions_kcal_mol": [{"product": "C/C(N)=C(/F)O[SiH2]OC(N)Br", "barrier": 34.2, "reaction_energy": -30.5, "error": 0.8, "type": "addition"}, {"product": "C=C(N)[C@H](F)O[SiH2]O[C@H](N)Br", "barrier": 36.1, "reaction_energy": -34.7, "error": 0.8, "type": "addition"}, {"product": "C[C@](N)([SiH2]O[C@@H](N)Br)C(=O)F", "barrier": 42.3, "reaction_energy": -25.6, "error": 0.8, "type": "addition"}]}